Lowest calculated barriers found (gas phase, no zero-point energy; ±0.6 kcal/mol)

reaction, barrier, reaction energy (kcal/mol)
CC[SiH](O)C(=O)NS -> CC[SiH](O)/C(O)=N\S | 42.4 | 8.2
CC[SiH](O)C(=O)NS -> CC[SiH](O)C(=N)OS | 42.6 | 17.9